Isomers by computed energy, kcal/mol (electronic energies, gas phase; best shapes found; machine-learned potential, ±0.6 kcal/mol)

CN1N(S)C(C)(C)CC1(C)F  0.0
C=C(C)CC(C)(F)N(C)NS  20.8
C[NH+]1N([S-])C(C)(C)CC1(C)F  20.9
C=C(F)CC(C)(C)N(S)NC  23.1

CPC1CN/C1=C/S  0.0
CP[C@H]1CN[C@@H]1C=S  2.9
CP[C@H]1CN2[C@H]1[C@H]2S  17.3

CC(=O)C1=CPCO1  0.0
C/C(O)=C1\C=PCO1  3.1
C=C(O)C1=CPCO1  9.5
C=[PH]=CC(=O)C(C)=O  25.5
C/C([O-])=C1/C=PC[OH+]1  51.9

C/C([O-])=C\C(=O)CCN  0.0
C/C(=C\[O-])C(=O)CCN  1.3
C=C([O-])C(CN)C(C)=O  14.7
C=C([O-])CC(=O)CCN  15.2
CC(O)=C=C([O-])CCN  40.9